Calculated reactions, lowest barriers found (electronic energies, gas phase; reactants and products apart; closed-shell steps only; machine-learned potential)

reaction, barrier, reaction energy (kJ/mol)
CC(C)/C(=C/S)NS>>CC(C)C(=N)C=S.S,155 ± 2,+25 ± 2
CC(C)/C(=C/S)NS>>CC(C)C(C=[SH+])N[S-],234 ± 9,+97 ± 2
BCC(C)=C=C.CN1NC1=S>>B/C=C(\C)C(=C)SC1NN1C,106 ± 3,-153 ± 3
NC1CC=CN(CO)O1>>N[C@H]1C[C@H]1/C=[N+](\[O-])CO,191 ± 3,+78 ± 3
NC1CC=CN(CO)O1>>C=O.NC1CCC=NO1,202 ± 3,+48 ± 3
NC1CC=CN(CO)O1>>N=CC/C=C\N(O)CO,204 ± 3,+60 ± 3
NC1CC=CN(CO)O1>>N/C=C/C=C\N(O)CO,234 ± 3,+58 ± 3
C=C1NC1C#N.O=C1C(=O)N1P>>N#C[C@H]1N=C1C[C@@]1(O)C(=O)N1P,90 ± 4,-90 ± 4
C=C1NC1C#N.O=C1C(=O)N1P>>C=C1NC1/C=N/PN1C(=O)C1=O,189 ± 4,-69 ± 4
C=C1NC1C#N.O=C1C(=O)N1P>>C[C@]1(PN2C(=O)C2=O)N[C@@H]1C#N,262 ± 4,-171 ± 4
C[C@H]1N[C@@]1(C=O)COCO>>C/C=[NH+]\C(=C\[O-])COCO,169 ± 3,+24 ± 3
C[C@H]1N[C@@]1(C=O)COCO>>C/C=[NH+]\C(=C/[O-])COCO,182 ± 3,+19 ± 3
C[C@H]1N[C@@]1(C=O)COCO>>C=O.C[C@H]1N[C@@]1(C=O)CO,210 ± 3,+74 ± 3
C[C@H]1N[C@@]1(C=O)COCO>>CC(=N)/C(=C\O)COCO,260 ± 9,-46 ± 3
C[C@H]1N[C@@]1(C=O)COCO>>C[C@H]1N[C@H]1COCOC=O,347 ± 3,-7 ± 3
C=CC(C=O)C(=N)COC>>C/C=C/C=O.COCC#N,166 ± 3,+13 ± 3
C=CC(C=O)C(=N)COC>>COCC(=N)C1=CCOC1,274 ± 9,-2 ± 3
C=CC(C=O)C(=N)COC>>C=C/C(=C/O)C(=N)COC,294 ± 3,-31 ± 3
C=CC(C=O)C(=N)COC>>COCC1=N[C@H](C)[C@H]1C=O,360 ± 3,+21 ± 3
CC[C@](N)(O)C[C@H](C)Br>>CCC(=O)CC(C)Br.N,170 ± 3,+23 ± 3
CC[C@](N)(O)C[C@H](C)Br>>Br.C/C=C/C(N)(O)CC,203 ± 3,+93 ± 3
CC[C@](N)(O)C[C@H](C)Br>>CCC(=N)CC(C)Br.O,217 ± 3,+47 ± 3
CC[C@](N)(O)C[C@H](C)Br>>CC/C(N)=C/C(C)Br.O,222 ± 3,+45 ± 3
CC[C@](N)(O)C[C@H](C)Br>>Br.C=CCC(N)(O)CC,225 ± 3,+93 ± 3
CC[C@](N)(O)C[C@H](C)Br>>C/C=C(\N)CC(C)Br.O,240 ± 3,+54 ± 3
CC[C@](N)(O)C[C@H](C)Br>>CC/C(N)=C\C(C)Br.O,251 ± 3,+56 ± 3
CC[C@](N)(O)C[C@H](C)Br>>CC.CC(Br)CC(=N)O,403 ± 3,+35 ± 3
CCC(F)ONC>>C/C=C/ONC.F,239 ± 2,+91 ± 2
CCC(F)ONC>>C=N.CCC(O)F,240 ± 2,-72 ± 2
CCC(F)ONC>>CCC=O.CNF,327 ± 9,+111 ± 2
CCC(F)ONC>>C/C=C/F.CNO,341 ± 2,+115 ± 2
N/N=C(\Br)[C@H]1CS[C@@H]1N>>N=CC(CS)/C(Br)=N/N,156 ± 3,+10 ± 3
N/N=C(\Br)[C@H]1CS[C@@H]1N>>C=C/C(Br)=N/N.NC=S,204 ± 3,+47 ± 3
N/N=C(\Br)[C@H]1CS[C@@H]1N>>N=CSC/C=C(\Br)NN,234 ± 3,+71 ± 3
N/N=C(\Br)[C@H]1CS[C@@H]1N>>NN/C(Br)=C1/CSC1N,307 ± 3,+61 ± 3
CNC(C)P.O=C1CN1[SiH3]>>C[C@H](P)N(C)[C@@]1(O)CN1[SiH3],94 ± 3,-51 ± 3
CNC(C)P.O=C1CN1[SiH3]>>C.CC(P)N[SiH2]N1CC1=O,304 ± 3,-147 ± 3
C#COC(=C)NCN>>C=C=NCN.C=C=O,126 ± 2,-53 ± 2
C#COC(=C)NCN>>C#COC(C)=N.C=N,165 ± 2,+28 ± 2
CC1CSCN1C#CS>>CC1CSC[N+]1=C=C[S-],170 ± 3,+19 ± 3
CC1CSCN1C#CS>>C=CCSCN=C=CS,190 ± 3,+22 ± 3
CC1CSCN1C#CS>>S[C@H]1[C]N2CSC[C@@H]2C1,232 ± 3,-20 ± 3
CC1CSCN1C#CS>>C=CCSCNC#CS,313 ± 3,+75 ± 3